Computed reactions, easiest found (gas phase, no zero-point energy; products apart; ±0.6 kcal/mol)

reaction, barrier, reaction energy (kcal/mol)
N[C@H]1S[C@@H](F)P[C@@H](F)S1 >> N=CS[C@H](F)P[C@H](F)S  39  9
N[C@H]1S[C@@H](F)P[C@@H](F)S1 >> NC1SC=[PH](F)C(F)S1  47  -3
N[C@H]1S[C@@H](F)P[C@@H](F)S1 >> F.N[C@H]1SC=P[C@@H](F)S1  49  4
N[C@H]1S[C@@H](F)P[C@@H](F)S1 >> N[C@H](S)S[C@@H](F)/P=C/F  53  16
N[C@H]1S[C@@H](F)P[C@@H](F)S1 >> N[C@H](S)S[C@@H](F)/P=C\F  54  16
CC1(C)SS[C@H](O)[C@H](Cl)[C@@H]1N >> CC(C)(SS)[C@@H](N)[C@@H](Cl)C=O  52  14
CC1(C)SS[C@H](O)[C@H](Cl)[C@@H]1N >> CC(C)(C=N)SSC(O)CCl  73  16